Calculated reactions, lowest barriers found (gas phase, no zero-point energy; relative to separate molecules; products apart, ions in contact; closed-shell steps only; from a machine-learned potential)

reactant: N/C=N/C1(Br)CN1
product: N/C=N/C1=[NH+]C1.[Br-]
reaction energy: +15 ± 1 kcal/mol
barrier: 22 ± 1 kcal/mol

reactant: N/C=N/C1(Br)CN1
product: NC1N=C(Br)CN1
reaction energy: -18 ± 1 kcal/mol
barrier: 41 ± 1 kcal/mol

reactant: N/C=N/C1(Br)CN1
product: C=[NH+][C-](Br)/N=C/N
reaction energy: +17 ± 1 kcal/mol
barrier: 44 ± 1 kcal/mol

reactant: N/C=N/C1(Br)CN1
product: N=CNC1(Br)CN1
reaction energy: +5 ± 1 kcal/mol
barrier: 51 ± 1 kcal/mol

reactant: N/C=N/C1(Br)CN1
product: C/N=C(Br)/N=C/N
reaction energy: -18 ± 1 kcal/mol
barrier: 63 ± 1 kcal/mol

* * *

reactant: CSN(O)CN.OCB1CC1
product: C=C[BH-](CO)[S+](C)N(O)CN
reaction energy: -27 ± 1 kcal/mol
barrier: 37 ± 1 kcal/mol

* * *

reactant: C=NN(C#CC)CC
product: C#N.CC=C=NCC
reaction energy: -23 ± 1 kcal/mol
barrier: 33 ± 1 kcal/mol

reactant: C=NN(C#CC)CC
product: C=C.C=NN=C=CC
reaction energy: +15 ± 1 kcal/mol
barrier: 54 ± 1 kcal/mol

* * *

reactant: C=C(O)OB(C)C(C)C
product: CB(CC(=O)O)C(C)C
reaction energy: +1 ± 1 kcal/mol
barrier: 16 ± 1 kcal/mol

reactant: C=C(O)OB(C)C(C)C
product: C=C=O.CB(O)C(C)C
reaction energy: +8 ± 1 kcal/mol
barrier: 47 ± 1 kcal/mol

reactant: C=C(O)OB(C)C(C)C
product: CB(OC(C)=O)C(C)C
reaction energy: -23 ± 1 kcal/mol
barrier: 53 ± 1 kcal/mol

reactant: C=C(O)OB(C)C(C)C
product: C=[B-](/[O+]=C(\C)O)C(C)C
reaction energy: +34 ± 1 kcal/mol
barrier: 56 ± 1 kcal/mol

reactant: C=C(O)OB(C)C(C)C
product: C#CO.CB(O)C(C)C
reaction energy: +41 ± 1 kcal/mol
barrier: 91 ± 1 kcal/mol

reactant: C=C(O)OB(C)C(C)C
product: CB1OC(C)(O)C1(C)C
reaction energy: -7 ± 1 kcal/mol
barrier: 92 ± 1 kcal/mol

* * *

reactant: CC(=O)/C(N=O)=N\Br
product: CC(=O)ON=C=NBr
reaction energy: -15 ± 1 kcal/mol
barrier: 41 ± 2 kcal/mol

reactant: CC(=O)/C(N=O)=N\Br
product: CC(=O)Br.N#CN=O
reaction energy: -7 ± 1 kcal/mol
barrier: 42 ± 1 kcal/mol

reactant: CC(=O)/C(N=O)=N\Br
product: C=C(O)/C(N=O)=N\Br
reaction energy: +10 ± 1 kcal/mol
barrier: 70 ± 1 kcal/mol

* * *

reactant: Cc1ccc(CCc2ccco2)cc1
product: Cc1ccc2c(c1)[C@H]1C=C[C@H](CC2)O1
reaction energy: +58 ± 1 kcal/mol
barrier: 86 ± 1 kcal/mol